Easiest reactions found, calculated (gas phase, electronic energies; products apart; closed-shell steps only; ±0.03 eV)

From CC(C)(C)c1ccon1
  CC(C)(C)N=C=CC=O   energy change 0.01 eV, activation energy 2.64 eV
  CC(C)(C)C1=C=CON1   energy change 2.57 eV, activation energy 4.61 eV
  C=C(C)C.c1cnoc1   energy change 1.15 eV, activation energy 4.71 eV
  CC1(C)CN2OCC=C21   energy change 2.23 eV, activation energy 4.97 eV

From NCc1ccon1
  NCN=C=CC=O   energy change 0.04 eV, activation energy 2.22 eV
  NC1N/C1=C\C=O   energy change 0.68 eV, activation energy 2.71 eV
  C=N.N=C=CC=O   energy change 0.97 eV, activation energy 3.17 eV
  C1=CC2(CN2)NO1   energy change 1.94 eV, activation energy 3.26 eV

From c1csc(-c2ccon2)c1
  [C]1CC=C(c2ccon2)S1   energy change 2.55 eV, activation energy 3.04 eV  ([1,2] hydrogen shift)
  C#CCC(=S)c1ccon1   energy change 2.24 eV, activation energy 3.92 eV
  S=CCC#Cc1ccon1   energy change 2.36 eV, activation energy 5.02 eV